Calculated reactions, lowest barriers found (gas phase, electronic energies; reactants and products apart; closed-shell steps only; machine-learned potential)

# CC1(C)NCCC1C=N

| product | barrier (eV) | reaction energy (eV) | kind |
|---|---|---|---|
| C=C(C)NCC/C=C/N | 2.48 ± 0.03 | 0.72 ± 0.03 |  |
| C=C(C)C(C=N)CCN | 3.09 ± 0.03 | 0.62 ± 0.03 |  |
| C.CC1=C(C=N)CCN1 | 4.02 ± 0.03 | 0.38 ± 0.03 | loss of methane |
| C.CC1=NCCC1C=N | 4.32 ± 0.03 | 0.39 ± 0.03 | loss of methane |
| C=NC(C)(C)C(C)C=N | 4.69 ± 0.03 | 0.64 ± 0.03 |  |

# C=C(C)C(O)(P)OCCl

| product | barrier (eV) | reaction energy (eV) | kind |
|---|---|---|---|
| C=C(C)C(=O)P.OCCl | 1.88 ± 0.03 | 0.21 ± 0.03 |  |
| C=C(C)C(=O)OCCl.P | 2.06 ± 0.03 | -0.16 ± 0.03 |  |
| C=C(C)C(O)=P.OCCl | 2.17 ± 0.03 | 0.37 ± 0.03 |  |
| CC1(C)PC1(O)OCCl | 2.60 ± 0.09 | -0.14 ± 0.03 |  |
| C=CC.O=C(P)OCCl | 3.64 ± 0.03 | 0.12 ± 0.03 | loss of propene |

# C=CCC(=S)S.O=CSC1CN1

| product | barrier (eV) | reaction energy (eV) | kind |
|---|---|---|---|
| C=C/C=C(\S)S[C@H](O)S[C@H]1CN1 | 1.26 ± 0.04 | -0.19 ± 0.04 | addition |

# CC1(N)CCCOC1=S

| product | barrier (eV) | reaction energy (eV) | kind |
|---|---|---|---|
| C=CCC(C)(N)C(=O)S | 2.48 ± 0.03 | 0.02 ± 0.03 |  |
| CC(N)(C=S)CCC=O | 2.90 ± 0.03 | 0.45 ± 0.03 |  |
| C=CCC(C)(N)C(O)=S | 2.91 ± 0.03 | 0.21 ± 0.03 |  |
| CCCOC(=S)C(C)=N | 4.58 ± 0.03 | 0.23 ± 0.03 |  |

# C=C(ON)N(N)C=O

| product | barrier (eV) | reaction energy (eV) | kind |
|---|---|---|---|
| C=C1ONC(O)N1N | 1.82 ± 0.02 | 0.07 ± 0.02 |  |
| C=C(N=N)ON.[CH]O | 4.10 ± 0.02 | 4.18 ± 0.02 |  |

# C=C(N)C(N)(N)ON

| product | barrier (eV) | reaction energy (eV) | kind |
|---|---|---|---|
| CC1(N)NOC1(N)N | 2.37 ± 0.02 | -0.04 ± 0.02 |  |
| NCC1(N)OC1(N)N | 2.71 ± 0.09 | -1.19 ± 0.02 |  |
| CC(=N)C(N)(N)ON | 2.77 ± 0.02 | -0.15 ± 0.02 | [1,3] hydrogen shift |

# COC1(O)CCS1

| product | barrier (eV) | reaction energy (eV) | kind |
|---|---|---|---|
| COC(=O)CCS | 1.00 ± 0.02 | -0.97 ± 0.02 |  |
| CO.O=C1CCS1 | 1.92 ± 0.02 | 0.11 ± 0.02 | loss of methanol |
| CO/C(O)=C\CS | 2.52 ± 0.02 | 0.29 ± 0.02 |  |
| C=C.COC(O)=S | 2.68 ± 0.02 | 0.40 ± 0.02 | retro-[2+2] cycloaddition |
| CCSC(=O)OC | 3.54 ± 0.02 | -1.03 ± 0.02 |  |

# C=C(N)C1CCC1

| product | barrier (eV) | reaction energy (eV) | kind |
|---|---|---|---|
| CC(=N)C1CCC1 | 2.75 ± 0.02 | -0.18 ± 0.02 | [1,3] hydrogen shift |
| [CH-]=C([NH3+])C1CCC1 | 3.26 ± 0.02 | 3.05 ± 0.02 | [1,3] hydrogen shift |
| C=C([NH3+])[C-]1CCC1 | 3.43 ± 0.02 | 2.89 ± 0.02 | [1,3] hydrogen shift |
| CCCC1CC1=N | 3.63 ± 0.02 | 0.61 ± 0.02 |  |

# CC/C=C\PC.N[C@H]1O[C@@H]1C=O

| product | barrier (eV) | reaction energy (eV) | kind |
|---|---|---|---|
| CC[C@H](/C=P/C)OC[C@H]1O[C@@H]1N | 1.47 ± 0.04 | -0.35 ± 0.04 | addition |
| CCC[C@@H](N[C@H]1O[C@@H]1C=O)PC | 2.72 ± 0.04 | -0.66 ± 0.04 | addition |

# C/C(C1=CC1)=C1\CN1

| product | barrier (eV) | reaction energy (eV) | kind |
|---|---|---|---|
| CC(C1=NC1)=C1CC1 | 1.28 ± 0.02 | -0.86 ± 0.02 | [1,5] hydrogen shift |

# Cc1nccn1O.O/C(F)=C\P

| product | barrier (eV) | reaction energy (eV) | kind |
|---|---|---|---|
| CC1=N[C@H]([C@](O)(F)C=P)CN1O | 1.43 ± 0.04 | -0.48 ± 0.04 | addition |
| CC1(P/C=C(\O)F)N=CCN1O | 1.60 ± 0.04 | -0.24 ± 0.04 | addition |
| C[C@H]1N=C[C@H](/C(P)=C(/O)F)N1O | 2.74 ± 0.04 | 0.09 ± 0.04 | addition |

# CC(C=N)/C(Cl)=C/O

| product | barrier (eV) | reaction energy (eV) | kind |
|---|---|---|---|
| C#N.C/C=C(\Cl)CO | 2.18 ± 0.02 | 0.57 ± 0.02 | loss of hydrogen cyanide |
| C[C@H]1[C@@H](N)[C@]1(Cl)C=O | 2.39 ± 0.02 | 0.18 ± 0.02 |  |
| CC1=C(Cl)C(O)NC1 | 2.93 ± 0.09 | -0.42 ± 0.02 |  |
| CC(=C=CO)C=N.Cl | 3.00 ± 0.03 | 1.29 ± 0.02 | loss of hydrogen chloride |
| CC(C=N)C=C=O.Cl | 3.11 ± 0.02 | 0.54 ± 0.02 | loss of hydrogen chloride |
| C[C@H]1C=N[C@@H](O)[C@@H]1Cl | 3.92 ± 0.03 | -0.59 ± 0.02 |  |
| C[C@H]1C=N[C@]1(Cl)CO | 4.32 ± 0.03 | 0.45 ± 0.02 |  |